Easiest reactions found, calculated (gas phase, no zero-point energy; reactants and products apart; closed-shell steps only)

product, reaction energy, barrier (eV)

C=C(F)NC(C)N
CC(=N)F.CC=N	0.22 ± 0.02	1.74 ± 0.02
C=CN.CC(=N)F	0.35 ± 0.02	1.96 ± 0.02
C=C(F)/N=C/C.N	0.51 ± 0.02	2.14 ± 0.02
C=C=NC(C)N.F	0.78 ± 0.02	2.40 ± 0.02
C=C(N)F.CC=N	0.72 ± 0.02	2.54 ± 0.03
CSC1(F)CCOCC1
CSC1=CCOCC1.F	0.69 ± 0.03	2.54 ± 0.03
C=CC(F)(CCO)SC	0.69 ± 0.03	3.41 ± 0.03
CCC(F)(CC=O)SC	0.10 ± 0.03	4.02 ± 0.09
COC(=O)C(N)(C#N)Cc1ccc(C#N)cc1
C=O.N#Cc1ccc(CC(N)([C]O)C#N)cc1	3.54 ± 0.05	4.69 ± 0.05
C[C@H]1N[SiH2]C(=N)[C@@]1(C)O
C[C@H]1N[SiH2][C@@]2(N)O[C@@]12C	0.43 ± 0.03	1.81 ± 0.03
C=C1C(=N)[SiH2]NC1C.O	0.78 ± 0.03	3.12 ± 0.03
C=C(O)C(C)N[SiH2]C=N	0.66 ± 0.03	3.20 ± 0.03
C=CC(C)(O)C(=N)[SiH2]N	0.38 ± 0.03	3.30 ± 0.03
CCN[SiH2]C(=N)C(C)=O	0.20 ± 0.03	3.99 ± 0.03
C[C@H]1N2[SiH2][C@@]2(N)[C@@]1(C)O	2.00 ± 0.03	4.11 ± 0.03
S=CCN1CC1.SC1=CCO1
S=C1OC[C@H]1[C@H](S)CN1CC1	-2.12 ± 0.03	0.25 ± 0.03
SC1(SCCN2CC2)C=CO1	-1.03 ± 0.03	0.99 ± 0.03
CN[C@]1(C)C=C[C@]1(Br)C#N
CN/C(C)=C\C=C(/Br)C#N	-0.71 ± 0.03	1.32 ± 0.03
C=CC(Br)(C#N)/C(C)=N/C	-0.27 ± 0.03	2.71 ± 0.03
Cc1ccc(C(C)(N)C#N)cc1
CC(=N)C#N.Cc1ccccc1	0.89 ± 0.04	4.61 ± 0.04
CCCC(C)(C)[SiH](C)CC
CCC[Si](C)(CC)C(C)C	-0.35 ± 0.03	4.28 ± 0.09
CC[C@]1(C)C[C@@H](S)[C@@H]1C
CCC(C)(CC)CC=S	-0.01 ± 0.03	2.87 ± 0.03
C/C=C(/C)CC.C=CS	1.01 ± 0.03	2.92 ± 0.09
CCC(C)(C)C(C)C=S	-0.02 ± 0.03	2.94 ± 0.03
C=C(CC)[C@@H](C)[C@@H](C)S	-0.03 ± 0.03	4.14 ± 0.03
F[C@H]1SN[C@H]2CCN12
F/C=N\CC/C=[NH+]\[S-]	-0.03 ± 0.03	0.91 ± 0.02
CC1CCCSC1=O
CC(C=O)CCC=S	1.20 ± 0.02	2.92 ± 0.02
C=CCC(C)C(O)=S	0.86 ± 0.02	3.07 ± 0.02
CC1=C(O)SCCC1	0.59 ± 0.02	3.09 ± 0.03
C=CCC(C)C(=O)S	0.77 ± 0.02	3.23 ± 0.03
CC1CCCOC1=S	0.63 ± 0.02	3.49 ± 0.03
CC1CCCS1.[C-]#[O+]	0.44 ± 0.02	3.79 ± 0.09
CC(C=O)C(C)(C)CN
C[C@H]1[C@H](O)NCC1(C)C	-0.35 ± 0.03	1.29 ± 0.03
C/C=C\O.C=C(C)CN	1.32 ± 0.03	2.66 ± 0.03
C/C(=C\O)C(C)(C)CN	0.32 ± 0.03	3.26 ± 0.03
CCC(C)(C)CNC=O	-0.70 ± 0.03	3.53 ± 0.03
CC(C(N)=O)C(C)(C)C	-1.09 ± 0.03	3.66 ± 0.09
C[C@H]1COC[C@]1(C)CN	0.12 ± 0.03	4.03 ± 0.09
C=N.CC(C)C(C)C=O	0.96 ± 0.03	4.55 ± 0.03